Calculated relative energies of isomers, kJ/mol (electronic energies, gas phase; best shapes found)

| isomer | energy |
|---|---|
| CC[C@@H](/C=N/S)[C@](C)(S)C=O | 0 |
| CC[C@@H](CN=S)[C@](C)(S)C=O | 82 ± 9 |
| CC[C@@H](CN=S)[C@]1(C)S[C@H]1O | 97 ± 9 |
| CC[C@@H](CN=S)[C@]1(C)S[C@@H]1O | 98 ± 9 |
| CC[C@H]1C[N+]#[SH]=C([O-])[C@@]1(C)S | 119 ± 9 |

| isomer | energy |
|---|---|
| C/C(=C\N)C(C)/C=N/C=O | 0 |
| C/C(=C\N)CC/C=N/C=O | 7 ± 3 |
| C=C(C/C(C)=C/N)/N=C\O | 21 ± 3 |
| C/C(=C\N)[C@@H]1C[C@@H]1/N=C\O | 66 ± 3 |

| isomer | energy |
|---|---|
| CCC(S)N=O | 0 |
| ON1CCC1S | 5 ± 2 |
| O[NH+]1CCC1[S-] | 54 ± 2 |

| isomer | energy |
|---|---|
| CC1=C(C#N)CCOCC1 | 0 |
| C=C/C(C)=C1\CCOC1=N | 18 ± 3 |
| C=C/C(C)=C(/C#N)CCO | 29 ± 3 |
| CC1(/C(C#N)=C\CO)CC1 | 84 ± 3 |

| isomer | energy |
|---|---|
| COC(=O)CC(C)(O)CO | 0 |
| CO[C@@]1(O)C[C@@](C)(O)CO1 | 39 ± 2 |
| CO[C@@]1(O)C[C@](C)(CO)O1 | 102 ± 2 |
| CO/C(O)=C/C(C)(O)CO | 124 ± 2 |

| isomer | energy |
|---|---|
| C=C1[C@@H](C)NN[C@@H]1C | 0 |
| C[C@H]1NN[C@@H]2C[C@]12C | 42 ± 2 |
| C=CNNC(C)C=C | 75 ± 2 |
| C=C1[C-](C)N[NH2+]C1C | 255 ± 2 |